Calculated reactions (gas phase, electronic energies; relative to separate molecules; closed-shell steps only)

NC(F)NCCC(Cl)Cl
  F.N=CNCCC(Cl)Cl   activation energy 1.26 ± 0.03 eV  (loss of hydrogen fluoride)
  F.N/C=N/CCC(Cl)Cl   activation energy 2.37 ± 0.03 eV  (loss of hydrogen fluoride)
  F/C=N\CCC(Cl)Cl.N   activation energy 2.68 ± 0.03 eV  (loss of ammonia)
  Cl.NC(F)NC/C=C/Cl   activation energy 2.83 ± 0.03 eV  (loss of hydrogen chloride)
NC#CC1(P)CC1
  N/C=C1\PC12CC2   activation energy 2.47 ± 0.09 eV
  N=C=CC1(P)CC1   activation energy 3.20 ± 0.02 eV
  CCC(P)=C=C=N   activation energy 3.24 ± 0.09 eV
  C=CC(P)=C=CN   activation energy 3.39 ± 0.02 eV
CC=C=C1COCC1N
  CC#CC1=CCOC1.N   activation energy 2.57 ± 0.03 eV  (loss of ammonia)
  C=C(/C=C\C)C(N)C=O   activation energy 3.12 ± 0.09 eV
  C=C(/C=C/C)C(N)C=O   activation energy 3.15 ± 0.03 eV
  CC=C=C1C=COC1.N   activation energy 3.17 ± 0.03 eV  (loss of ammonia)
  CC=C=CCOCC=N   activation energy 4.06 ± 0.03 eV
C[SiH](O)PO.N/C=C/NO
  C[SiH](O)PO.NC/C=[NH+]\[O-]   activation energy 0.77 ± 0.03 eV
  C[Si@H](O)P(O)[C@@H](CN)NO   activation energy 1.27 ± 0.03 eV  (addition)
  C[Si@H](O)PO[C@@H](N)CNO   activation energy 1.52 ± 0.03 eV  (addition)
C=C(C)/C=N/CC
  CCN1C=C(C)C1   activation energy 2.26 ± 0.02 eV  (ring closure (ring of 4))
  CC(C)=CN1CC1   activation energy 3.48 ± 0.02 eV
CN1OC(=N)OOC1F
  C=NC(F)OOC(N)=O   activation energy 1.61 ± 0.03 eV
  C=NC(F)OOC(=N)O   activation energy 2.25 ± 0.03 eV
CC1=C(S)C(C)(N)CC1
  C[C@H]1CC[C@@](C)(N)C1=S   activation energy 2.16 ± 0.03 eV
  C[C@H]1CC[C@](C)(N)C1=S   activation energy 2.17 ± 0.03 eV
  CC1=CCC(C)=C1S.N   activation energy 2.41 ± 0.03 eV  (loss of ammonia)
  C[C@H]1CC[C@]2(C)N[C@]12S   activation energy 3.41 ± 0.03 eV
  CC/C(C)=C(/S)C(C)=N   activation energy 4.23 ± 0.03 eV
C/C=C(\C=N/C1ONS1)CC
  C/C=C(\C=N/C=O)CC.N=S   activation energy 0.96 ± 0.03 eV  (retro-[2+2] cycloaddition)
  C/C=C(\C=N/C=S)CC.N=O   activation energy 1.71 ± 0.09 eV  (retro-[2+2] cycloaddition)